Loss of methanol: 6 computed examples (gas phase, no zero-point energy; products apart, ions in contact; closed-shell steps only; machine-learned potential, ±0.6 kcal/mol)

(reaction energy; kcal/mol)
CCC#CCC(C)OC>>C/C=C/C#CCC.CO  15
CON1CC1B(O)O>>CO.OB(O)C1=NC1  -5
CNCN(P)C(O)OC>>CNCN(P)C=O.CO  1
CO[C@](C)(O)C[C@H](O)Cl>>CC(=O)CC(O)Cl.CO  9
CON1CC1CC(C)=O>>CC(=O)CC1C=N1.CO  -3
C/[O+]=C(/O)C[SiH3]>>CO.[O+]#CC[SiH3]  19